Computed activation energies (gas phase, electronic energies; relative to separate molecules; machine-learned potential, ±0.7 kcal/mol)

**Br.Clc1ccc(C2C=CCC2)cc1**

| product | barrier (kcal/mol) | kind |
|---|---|---|
| Clc1ccc([C@@H]2CCC[C@H]2Br)cc1 | 31 | addition |
| Clc1ccc([C@@H]2CC[C@@H](Br)C2)cc1 | 34 | addition |
| Cl[C@H]1C=C[C@@](Br)([C@@H]2C=CCC2)C=C1 | 38 | addition |
| ClC1=CC[C@@](Br)([C@@H]2C=CCC2)C=C1 | 40 | addition |
| Cl[C@@H]1C=CC([C@@H]2C=CCC2)=C[C@H]1Br | 46 | addition |

**Br.SC1C=CCC1**

| product | barrier (kcal/mol) | kind |
|---|---|---|
| S[C@@H]1CCC[C@H]1Br | 28 | addition |
| S[C@@H]1CC[C@@H](Br)C1 | 30 | addition |
| S[C@@H]1CCC[C@@H]1Br | 32 | addition |
| S[C@@H]1CC[C@H](Br)C1 | 33 | addition |

**C[Si](C)(C)C1C=CCC1.Cl**

| product | barrier (kcal/mol) | kind |
|---|---|---|
| C[Si](C)(C)[C@@H]1CCC[C@@H]1Cl | 31 | addition |
| C[Si](C)(C)[C@@H]1CC[C@@H](Cl)C1 | 38 | addition |
| C1=CCCC1.C[Si](C)(C)Cl | 40 |  |